Lowest calculated barriers found (electronic energies, gas phase; relative to separate molecules; machine-learned potential)

product, reaction energy, barrier (kcal/mol)

**N#CN.Oc1ccccc1**
N=C(N)C1C=CC=CC1=O	-1 ± 1	26 ± 1
NC1=N[C@@H]2C=C[C@H]1C(O)=C2	16 ± 1	45 ± 1
N=C=NC1CC=CC=C1O	19 ± 1	48 ± 1
N=C=NC1(O)C=CC=CC1	18 ± 1	49 ± 1
N=C=NC1C=CC=C(O)C1	19 ± 1	49 ± 1
N/C=N/C1C=CC=CC1=O	9 ± 1	51 ± 1
N=C=NC1C=CCC=C1O	19 ± 1	62 ± 1

---

**C=CCC#N.Oc1ccccc1**
C=CCC(=N)C1C=CC=CC1=O	13 ± 1	32 ± 1
C[C@@H](CC#N)[C@H]1C=CC=CC1=O	-7 ± 1	34 ± 1
N#CC[C@@H]1C[C@]2(O)C=C[C@H]1C=C2	2 ± 1	35 ± 1
C[C@@H](CC#N)[C@@H]1C=CC=CC1=O	-8 ± 1	36 ± 1
N#CC[C@@H]1C[C@@H]2C=C[C@H]1C=C2O	-1 ± 1	36 ± 1
N#CCCCC1C=CC=CC1=O	-8 ± 1	37 ± 1
C=CCC1=N[C@H]2C=C[C@]1(O)C=C2	26 ± 1	49 ± 1
C=CCC1=N[C@@H]2C=C[C@H]1C(O)=C2	26 ± 1	50 ± 1
C=CCC(=N)Oc1ccccc1	-6 ± 1	51 ± 1
C=CC=C=NC1C=CC=C(O)C1	35 ± 1	56 ± 1
C=C[C@@H](C#N)[C@@]1(O)C=CC=CC1	13 ± 1	57 ± 2
C=CC=C=NC1C=CC(O)=CC1	37 ± 1	60 ± 1
C=CC(C#N)C1(O)C=CCC=C1	12 ± 1	61 ± 1
C=C(CC#N)C1(O)C=CCC=C1	11 ± 1	64 ± 1